Calculated reaction path (gas phase, electronic energies; machine-learned potential, ±0.6 kcal/mol)

C#CC#CC(N)(F)F → C#CC#CC(=N)F.F (loss of hydrogen fluoride)

Reactant (Å):
C 3.70 -0.62 -0.12
C 2.49 -0.53 -0.06
C 1.13 -0.43 0.00
C -0.07 -0.35 0.06
C -1.53 -0.22 0.13
N -1.94 1.12 0.24
F -2.07 -0.85 -0.97
F -2.03 -0.91 1.18
H 4.76 -0.70 -0.17
H -2.94 1.19 0.19
H -1.51 1.69 -0.47

Transition state (Å), 50.7 kcal/mol above it:
C 3.67 -0.86 0.01
C 2.48 -0.66 0.07
C 1.13 -0.44 0.14
C -0.06 -0.24 0.18
C -1.43 -0.01 0.40
N -2.05 1.13 0.21
F -1.56 0.02 -1.74
F -2.03 -0.92 1.12
H 4.72 -1.03 -0.04
H -3.02 1.13 0.50
H -1.87 1.25 -0.84

Product (Å), at 2.7 kcal/mol:
C 3.59 -1.08 -0.01
C 2.42 -0.85 0.19
C 1.09 -0.59 0.39
C -0.08 -0.37 0.56
C -1.47 -0.10 0.76
N -2.18 0.57 -0.03
F -1.30 1.72 -2.31
F -1.95 -0.63 1.88
H 4.62 -1.28 -0.19
H -3.14 0.65 0.30
H -1.61 1.32 -1.52

Bond lengths, start to saddle to product (Å; atoms in order): C5–F7 1.38, 2.15, 3.58; N6–H11 1.01, 1.07, 1.77; F7–H11 2.65, 1.55, 0.94